Calculated reaction path (gas phase, electronic energies; ±0.03 eV)

CN1NC1C#CC#CON=O → C=NNC=C=CC#CON=O

Reactant (Å):
C -2.303 -1.143 -0.600
N -1.515 -1.815 -1.624
N -1.082 -0.918 -2.723
C -0.129 -1.416 -1.729
C 0.462 -0.500 -0.791
C 0.982 0.260 -0.001
C 1.557 1.124 0.886
C 2.076 1.918 1.645
O 2.623 2.740 2.458
N 2.740 2.050 3.991
O 3.238 2.793 4.678
H -1.952 -0.129 -0.382
H -3.335 -1.107 -0.941
H -2.254 -1.736 0.311
H -1.312 0.037 -2.433
H 0.529 -2.192 -2.094

Transition state (Å), 1.81 eV above it:
C -1.663 -1.076 -0.345
N -1.322 -1.804 -1.436
N -0.858 -1.065 -2.579
C 0.382 -1.569 -2.008
C 1.040 -0.805 -1.099
C 0.735 -0.183 -0.017
C 1.042 0.930 0.756
C 1.243 1.892 1.468
O 1.479 2.902 2.217
N 1.433 2.437 3.836
O 1.654 3.339 4.476
H -0.467 -0.728 0.247
H -2.058 -0.072 -0.497
H -2.143 -1.668 0.425
H -0.910 -0.062 -2.378
H 0.739 -2.499 -2.418

Product (Å), at -0.56 eV:
C -3.685 -1.726 -1.580
N -2.418 -1.850 -1.676
N -1.656 -0.926 -1.026
C -0.330 -1.294 -0.779
C 0.402 -0.815 0.197
C 1.167 -0.328 1.151
C 1.935 0.868 1.026
C 2.601 1.873 0.932
O 3.308 2.952 0.811
N 3.821 3.441 2.270
O 4.448 4.378 2.141
H 1.240 -0.853 2.098
H -4.162 -0.948 -0.984
H -4.297 -2.425 -2.128
H -2.113 -0.382 -0.304
H 0.065 -1.996 -1.500

Bond lengths, start to saddle to product (Å; atoms in order): C1–H12 1.09, 1.38, 6.21; N2–C4 1.45, 1.81, 2.34; C6–H12 2.98, 1.35, 1.09